Loss of formic acid: 7 computed examples (gas phase, no zero-point energy; products apart; closed-shell steps only)

reaction energy, barrier in kcal/mol
CC1(OC=O)NS1 | CC1=NS1.O=CO | +15.3 ± 0.5 | 31.6 ± 0.5
CC1=NC1OC=O | C=C1C=N1.O=CO | +32.5 ± 0.5 | 45.6 ± 0.5
C=C(F)C(CC)OCO | CC/C=C(/C)F.O=CO | -12.3 ± 0.6 | 45.8 ± 0.6
C=C(F)C(CC)OCO | CC/C=C(\C)F.O=CO | -11.2 ± 0.6 | 50.8 ± 0.6
CC1(OC=O)NS1 | C=C1NS1.O=CO | +26.1 ± 0.5 | 59.4 ± 0.5
O=COC1CC1 | C1=CC1.O=CO | +40.1 ± 0.2 | 65.3 ± 0.3
CO[SiH](C)OCO | CO[SiH2]C.O=CO | +33.7 ± 0.5 | 65.6 ± 0.5